Easiest reactions found, calculated (gas phase, electronic energies; relative to separate molecules; products apart, ions in contact; from a machine-learned potential)

# C[Si]1(C)NNS1.O=CCC(=O)O
- C[Si](C)(O)NNSC(=O)CC=O: barrier 22.3 ± 0.9 kcal/mol, reaction energy -31.3 ± 0.9 kcal/mol
- C[Si]1(C)NN(C(O)(O)CC=O)S1: barrier 30.3 ± 0.8 kcal/mol, reaction energy -6.3 ± 0.8 kcal/mol

* * *

# C#CC(=N)C=O.C=C1CCO1
- O=CC1=C=CCC2(CCO2)N1: barrier 28.8 ± 0.8 kcal/mol, reaction energy -22.9 ± 0.8 kcal/mol
- O=CC1=C=CC2(CCO2)CN1: barrier 39.4 ± 0.8 kcal/mol, reaction energy -17.9 ± 0.8 kcal/mol

* * *

# C[SiH2]C(O)S.O=Nc1n[nH]o[nH]o1
- C[SiH2]C(O)SO/N=c1\[nH][nH]o[nH]o1: barrier 20.3 ± 0.9 kcal/mol, reaction energy -16.1 ± 0.9 kcal/mol
- C[Si@H](ONc1n[nH]o[nH]o1)[C@@H](O)S: barrier 29.7 ± 0.9 kcal/mol, reaction energy -61.6 ± 0.9 kcal/mol
- C[SiH2]C(O)SN=O.c1n[nH]o[nH]o1: barrier 37.6 ± 1.1 kcal/mol, reaction energy -5.5 ± 0.9 kcal/mol

* * *

# C=C[C@H](CN)[C@@H](Cl)OC
- C=C/C(=C\OC)CN.Cl: barrier 35.3 ± 0.6 kcal/mol, reaction energy 16.2 ± 0.7 kcal/mol
- C=C/C(=C\OC)C[NH3+].[Cl-]: barrier 42.9 ± 0.6 kcal/mol, reaction energy 5.8 ± 0.6 kcal/mol
- C=C/C(=C/OC)C[NH3+].[Cl-]: barrier 55.4 ± 0.6 kcal/mol, reaction energy 4.4 ± 0.6 kcal/mol
- C=CC(=C)C(Cl)OC.N: barrier 61.4 ± 0.6 kcal/mol, reaction energy 11.9 ± 0.6 kcal/mol
- CO[C@H](Cl)[C@H]1CN[C@H]1C: barrier 70.8 ± 2.1 kcal/mol, reaction energy 4.1 ± 0.6 kcal/mol

* * *

# COC(C)O/C(O)=C\C=O
- C=COC.O=CCC(=O)O: barrier 31.1 ± 0.4 kcal/mol, reaction energy 1.6 ± 0.4 kcal/mol
- CO[C@H](C)[C@@H](C=O)C(=O)O: barrier 40.0 ± 0.4 kcal/mol, reaction energy -19.9 ± 0.4 kcal/mol
- COC(C)O.O=C=CC=O: barrier 44.3 ± 0.4 kcal/mol, reaction energy 11.7 ± 0.4 kcal/mol
- COC(C)OC#CC=O.O: barrier 87.7 ± 0.4 kcal/mol, reaction energy 45.0 ± 0.4 kcal/mol

* * *

# CNSCC=O
- CN.O=CC=S: barrier 41.9 ± 0.4 kcal/mol, reaction energy 15.3 ± 0.4 kcal/mol
- C=S.CNC=O: barrier 46.7 ± 0.4 kcal/mol, reaction energy 1.9 ± 0.4 kcal/mol
- CNS/C=C\O: barrier 66.8 ± 0.4 kcal/mol, reaction energy 4.6 ± 0.4 kcal/mol

* * *

# CC(=S)O/C(S)=C/N=N
- CC(=O)S.N=NC=C=S: barrier 29.8 ± 0.6 kcal/mol, reaction energy 11.9 ± 0.6 kcal/mol
- C=C=S.N=NCC(=O)S: barrier 53.1 ± 0.7 kcal/mol, reaction energy 16.2 ± 0.6 kcal/mol

* * *

# C=CC(=N)SC.C=CC(N)(N)O
- CSC1=CCCC(C(N)(N)O)N1: barrier 21.4 ± 0.8 kcal/mol, reaction energy -37.9 ± 0.8 kcal/mol
- CSC1=CCC(C(N)(N)O)CN1: barrier 31.1 ± 0.8 kcal/mol, reaction energy -33.8 ± 0.8 kcal/mol
- C=CC(N)(N)OC(C)C(=N)SC: barrier 58.8 ± 0.8 kcal/mol, reaction energy -17.1 ± 0.8 kcal/mol
- C/C=C(/N/C=C/C(N)(N)O)SC: barrier 85.5 ± 2.2 kcal/mol, reaction energy -14.6 ± 0.8 kcal/mol